Calculated reactions (electronic energies, gas phase; relative to separate molecules; closed-shell steps only)

reactant: CC1(O)[O:1][C:2]1=S.PCC(=[O:3])[OH:4]
product: CC(O)([OH:1])[C:2](=S)[O:3]C(CP)=[O:4]
bonds: broken O1–C2, O4–H5; formed O1–H5, C2–O3
barrier: 18.9 ± 0.8 kcal/mol

---

reactant: C/C([OH:3])=[C:4](/C)F.C1NN[C:2]1=[NH:1]
product: CC(=[O:3])[C@:4](C)(F)[C@:2]1([NH2:1])CNN1
bonds: broken O3–H5; formed N1–H5, C2–C4
barrier: 15.8 ± 0.8 kcal/mol

reactant: C/C([OH:3])=[C:4](/C)F.C1NN[C:2]1=[NH:1]
product: CC(=[O:3])[C@@:4](C)(F)[NH:1][C@H:2]1CNN1
bonds: broken O3–H5; formed N1–C4, C2–H5
barrier: 50.3 ± 0.8 kcal/mol

---

reactant: C[C:1](C(O)F)([OH:2])[OH:3]
product: C[C:1](C(O)F)=[O:2].[OH2:3]
bonds: broken C1–O3, O2–H4; formed O3–H4
barrier: 46.2 ± 0.5 kcal/mol

reactant: CC(O)(O)[CH:1]([OH:2])[F:3]
product: CC(O)(O)[CH:1]=[O:2].[FH:3]
bonds: broken C1–F3, O2–H4; formed F3–H4
barrier: 49.2 ± 0.5 kcal/mol

reactant: CC(O)([OH:1])[CH:2](F)[OH:3]
product: C[C@@]1(O)[O:1][C@H:2]1F.[OH2:3]
bonds: broken O1–H4, C2–O3; formed O1–C2, O3–H4
barrier: 76.5 ± 0.5 kcal/mol

reactant: OC(F)[C:2](O)([CH3:1])[OH:3]
product: OC(F)[C:2](O)=[O:3].[CH4:1]
bonds: broken C1–C2, O3–H4; formed C1–H4
barrier: 85.9 ± 0.5 kcal/mol

reactant: CC(O)(O)[CH:1](F)[OH:2]
product: CC(O)(O)[C:1](F)=[O:2].[H:3][H:4]
bonds: broken C1–H3, O2–H4; formed H3–H4
barrier: 89.2 ± 0.5 kcal/mol

---

reactant: BrC=[C:2]=[CH2:1].ClC[CH:3]1C[CH:4]=N1
product: ClC[C:3]1=N[CH:4]([CH2:1]/[CH:2]=C/Br)C1
bonds: broken C3–H5; formed C1–C4, C2–H5
barrier: 32.2 ± 0.8 kcal/mol

reactant: C=[C:1]=[CH:2]Br.ClC[CH:3]1C[CH:4]=N1
product: C=[CH:1][C@H:2](Br)[C@@H:4]1C[C:3](CCl)=N1
bonds: broken C3–H5; formed C1–H5, C2–C4
barrier: 33.7 ± 0.8 kcal/mol

reactant: C=[C:1]=[CH:2]Br.ClC[CH:3]1C[CH:4]=N1
product: C=[CH:1][C@@H:2](Br)[C@@H:4]1C[C:3](CCl)=N1
bonds: broken C3–H5; formed C1–H5, C2–C4
barrier: 33.7 ± 0.8 kcal/mol

reactant: BrC=[C:2]=[CH2:1].ClCC1[CH2:3]C=[N:4]1
product: ClCC1[CH:3]=C[N:4]1[CH2:1]/[CH:2]=C/Br
bonds: broken C3–H5; formed C1–N4, C2–H5
barrier: 39.2 ± 0.7 kcal/mol

---

reactant: C=NCOC(C(CC)=[CH2:2])=[CH2:1]
product: C=NCOC1=C(CC)[CH2:2][CH2:1]1
bonds: formed C1–C2
barrier: 45.0 ± 0.7 kcal/mol

reactant: CCC(C(OC[N:2]=[CH2:1])=[CH2:3])=[CH2:4]
product: CCC1=C2OC[N:2]([CH2:1][CH2:4]1)[CH2:3]2
bonds: formed C1–C4, N2–C3
barrier: 48.1 ± 0.7 kcal/mol

reactant: C=NCO[C:1](=[CH2:2])[C:3](CC)=[CH2:4]
product: C=NCO[C@@:1]12[CH2:2][C@:3]1(CC)[CH2:4]2
bonds: formed C1–C4, C2–C3
barrier: 74.8 ± 0.7 kcal/mol

---

reactant: CC[C:1]1(O)N=C[CH2:2]1
product: CC/[C:1](O)=N\C=[CH2:2]
bonds: broken C1–C2
barrier: 29.4 ± 0.5 kcal/mol

reactant: CC[C:1]1(O)N=C[CH2:2]1
product: CC/[C:1](O)=N/C=[CH2:2]
bonds: broken C1–C2
barrier: 37.6 ± 0.5 kcal/mol

reactant: CC[C:1]1([OH:2])CC=[N:3]1
product: CC[C:1](CC=[NH:3])=[O:2]
bonds: broken C1–N3, O2–H4; formed N3–H4
barrier: 56.1 ± 0.5 kcal/mol

reactant: O[C:3]1([CH2:2][CH3:1])C[CH:4]=N1
product: O[C:3]1=N[CH2:4]C1.[CH2:1]=[CH2:2]
bonds: broken C1–H5, C2–C3; formed C4–H5
barrier: 59.2 ± 0.5 kcal/mol

reactant: CC[C:1]1(O)[CH2:2][CH:3]=[N:4]1
product: CC[C:1](O)=[CH2:2].[CH:3]#[N:4]
bonds: broken C1–N4, C2–C3
barrier: 62.8 ± 0.5 kcal/mol

---

reactant: CSC[CH:2](C=[CH2:1])[CH2:3][CH3:4]
product: CSC/[CH:2]=C/[CH3:1].[CH2:3]=[CH2:4]
bonds: broken C2–C3, C4–H5; formed C1–H5
barrier: 59.8 ± 0.6 kcal/mol

reactant: CSCC(C[CH3:3])[CH:2]=[CH2:1]
product: CSC[C@H]1C[CH2:3][C@H:2]1[CH3:1]
bonds: broken C3–H4; formed C1–H4, C2–C3
barrier: 72.3 ± 2.1 kcal/mol

reactant: C=C[CH:1](CC)[CH2:2][S:3]C
product: C=C[C:1](CC)=[CH2:2].C[SH:3]
bonds: broken C1–H4, C2–S3; formed S3–H4
barrier: 75.3 ± 0.6 kcal/mol

reactant: CSCC(C[CH3:3])[CH:2]=[CH2:1]
product: CSCC1C[CH2:3][CH2:1][CH2:2]1
bonds: broken C3–H4; formed C1–C3, C2–H4
barrier: 104.4 ± 0.6 kcal/mol

---

reactant: C[C@@]12CC[C@:1]1([OH:2])[O:3]C2
product: CC1(C[OH:3])CC[C:1]1=[O:2]
bonds: broken C1–O3, O2–H4; formed O3–H4
barrier: 39.2 ± 0.3 kcal/mol

reactant: C[C@@:1]12CC[C@:2]1(O)[O:3][CH2:4]2
product: C[C:1]1=[C:2](O)CC1.[O:3]=[CH2:4]
bonds: broken C1–C4, C2–O3
barrier: 56.1 ± 0.3 kcal/mol

reactant: C[C@]12CO[C@@:2]1([OH:3])[CH2:1]C2
product: CC1(C[CH3:1])CO[C:2]1=[O:3]
bonds: broken C1–C2, O3–H4; formed C1–H4
barrier: 64.7 ± 0.3 kcal/mol

reactant: C[C@@:1]12CC[C@:2]1([OH:3])OC2
product: C[CH:1]1CC[C:2](=[O:3])OC1
bonds: broken C1–C2, O3–H4; formed C1–H4
barrier: 66.5 ± 0.3 kcal/mol

---

reactant: C[C@H]1CC[C@:1]2(C)[CH2:2][C@H:3]12
product: C[C@H]1CC[C@H:1](C)[C:3]1=[CH2:2]
bonds: broken C1–C2, C3–H4; formed C1–H4
barrier: 61.8 ± 2.0 kcal/mol

reactant: C[C@H]1CC[C@:1]2(C)[CH2:2][C@H:3]12
product: CC1CC[C:1](C)=[C:3]1[CH3:2]
bonds: broken C1–C2, C3–H4; formed C2–H4
barrier: 62.2 ± 0.3 kcal/mol

---

reactant: C1OC1C(=[CH2:3])[CH3:4].C[C@@]12C[C@@H]1[C:1]2=[NH:2]
product: C[C@@]12C[C@@H]1[C@:1]2([NH2:2])[CH2:3]C([C@@H]1CO1)=[CH2:4]
bonds: broken C4–H5; formed C1–C3, N2–H5
barrier: 36.0 ± 0.8 kcal/mol

reactant: C=C(C)[CH:3]1C[O:4]1.C[C@:1]12C[C@H:2]1C2=N
product: C=C(C)[C@@H:3]1C[O:4][C@@H:2]2C[C@@:1]1(C)C2=N
bonds: broken C1–C2, C3–O4; formed C1–C3, C2–O4
barrier: 59.9 ± 2.2 kcal/mol

---

reactant: PC(CO[CH:2]=[CH2:1])[OH:3]
product: P[C@@H]1CO[C@H:2]([CH3:1])[O:3]1
bonds: broken O3–H4; formed C1–H4, C2–O3
barrier: 52.3 ± 0.5 kcal/mol

reactant: OC(CO[CH:2]=[CH2:1])[PH2:3]
product: O[C@@H]1CO[C@H:2]([CH3:1])[PH:3]1
bonds: broken P3–H4; formed C1–H4, C2–P3
barrier: 53.4 ± 2.1 kcal/mol

reactant: C=COC[CH:1]([OH:2])[PH2:3]
product: C=COC[CH:1]=[PH:3].[OH2:2]
bonds: broken C1–O2, P3–H4; formed O2–H4
barrier: 54.6 ± 0.5 kcal/mol

reactant: OC(CO[CH:2]=[CH2:1])[PH2:3]
product: OC1CO[CH2:2][CH2:1][PH:3]1
bonds: broken P3–H4; formed C1–P3, C2–H4
barrier: 59.5 ± 0.5 kcal/mol

reactant: C=C[O:1][CH2:2][CH:3](O)[PH2:4]
product: C=C[O:1][PH2:4].O[CH:3]=[CH2:2]
bonds: broken O1–C2, C3–P4; formed O1–P4
barrier: 66.5 ± 0.5 kcal/mol

reactant: C=CO[CH2:1][CH:2](P)[OH:3]
product: C=CO[CH3:1].P[CH:2]=[O:3]
bonds: broken C1–C2, O3–H4; formed C1–H4
barrier: 106.6 ± 0.5 kcal/mol

---

reactant: C[C@@H]1C[C@H:1]2C(=C(F)N1)[O:2]2
product: CC1C[CH:1]=C([O-:2])C(F)=[NH+]1
bonds: broken C1–O2
barrier: 14.5 ± 0.7 kcal/mol